Lowest calculated barriers found (gas phase, no zero-point energy; products apart; closed-shell steps only; ±3 kJ/mol)

FC(F)(F)C[Br+][Al-]([Cl])([Cl])[Cl]
1. FC(F)(F)C[Cl+][Al-]([Cl])([Cl])[Br]; ΔE +15 kJ/mol, Ea = 240 kJ/mol
2. FCC(F)(F)[Br+][Al-]([Cl])([Cl])[Cl]; ΔE +77 kJ/mol, Ea = 266 kJ/mol


CCC(C)(C#N)COC(C)=O
1. C=C.CC(=O)OCC(C)=C=N; ΔE +219 kJ/mol, Ea = 299 kJ/mol
2. C=C(O)OCC(C)(C#N)CC; ΔE +109 kJ/mol, Ea = 314 kJ/mol
3. C=C=O.CCC(C)(C#N)CO; ΔE +168 kJ/mol, Ea = 318 kJ/mol
4. CCC(C)(CC#N)OC(C)=O; ΔE -11 kJ/mol, Ea = 356 kJ/mol


C=NC(=C=NO)CCl
1. O/N=C1\CN=C1CCl; ΔE -59 kJ/mol, Ea = 111 kJ/mol
2. C#N.ONC#CCCl; ΔE +83 kJ/mol, Ea = 229 kJ/mol


OC1=C=C(F)CON1
1. O=C1C=C(F)CON1; ΔE -209 kJ/mol, Ea = 77 kJ/mol
2. C=O.N=C(O)C#CF; ΔE -52 kJ/mol, Ea = 95 kJ/mol
3. NOCC(F)=C=C=O; ΔE -36 kJ/mol, Ea = 174 kJ/mol
4. OC1=C2[C@@H](F)[C@H]2ON1; ΔE +78 kJ/mol, Ea = 259 kJ/mol